Calculated reactions, lowest barriers found (electronic energies, gas phase; reactants and products apart; closed-shell steps only)

reaction, barrier, reaction energy (kcal/mol)
C=CNC(C)(CC)ON[SiH3] -> C=CNC(C)(CC)O[SiH2]N | 47 ± 1 | -81 ± 1
C=CNC(C)(CC)ON[SiH3] -> C=C/N=C(/C)CC.ON[SiH3] | 56 ± 1 | 20 ± 1
C=CNC(C)(CC)ON[SiH3] -> C=CN/C(C)=C/C.ON[SiH3] | 56 ± 1 | 23 ± 1
C=CNC(C)(CC)ON[SiH3] -> CC[C@]1(C)N[C@@H](C)N([SiH3])O1 | 57 ± 1 | -13 ± 1
C=CNC(C)(CC)ON[SiH3] -> C=C(CC)ON[SiH3].CC=N | 63 ± 1 | 21 ± 1
C=CNC(C)(CC)ON[SiH3] -> C=C(CC)ON[SiH3].C=CN | 76 ± 1 | 24 ± 1
C=CNC(C)(CC)ON[SiH3] -> C=C/N=C(/C)ON[SiH3].CC | 101 ± 1 | 18 ± 1
CC(=N)C(S)(Cl)N=N -> C/C(N)=C(\S)Cl.N#N | 10 ± 1 | -59 ± 1
CC(=N)C(S)(Cl)N=N -> CC(=N)[C]S.Cl.N#N | 28 ± 1 | 1 ± 1
CC(=N)C(S)(Cl)N=N -> CC(=N)C([S-])(Cl)[NH+]=N | 29 ± 1 | 13 ± 1
CC(=N)C(S)(Cl)N=N -> CC(=N)C(=S)N=N.Cl | 37 ± 1 | 10 ± 1
BrC1=CCCN1.BrC1=NOCN1 -> BrC1=NCON1[C@H]1CCN[C@@H]1Br | 39 ± 1 | -23 ± 1
BrC1=CCCN1.BrC1=NOCN1 -> Br[C@H]1NCON1[C@@]1(Br)C=CCN1 | 43 ± 1 | -15 ± 1
BrC1=CCCN1.BrC1=NOCN1 -> BrC1=NCC[C@H]1N1OCN[C@@H]1Br | 43 ± 1 | -20 ± 1
C=C(N)C(Cl)=C=O -> NC1=C(Cl)C(=O)C1 | 13 ± 1 | -15 ± 1
C=C(N)C(Cl)=C=O -> CC(=N)C(Cl)=C=O | 61 ± 1 | -7 ± 1
C=C(N)C(Cl)=C=O -> C=C1NC1(Cl)C=O | 62 ± 2 | 20 ± 1
C=C(N)C(Cl)=C=O -> [NH2+]=C1CC(Cl)=C1[O-] | 67 ± 1 | 13 ± 1
C=C(N)C(Cl)=C=O -> C=C1NC(=O)C1Cl | 70 ± 1 | -14 ± 1
COC(Cl)(/C=N/P)OC -> COC(=CN=P)OC.Cl | 32 ± 1 | 16 ± 1
COC(Cl)(/C=N/P)OC -> COC(=C=NP)OC.Cl | 38 ± 1 | 37 ± 1
COC(Cl)(/C=N/P)OC -> COC(Cl)(/C=[NH+]/[PH-])OC | 56 ± 1 | 13 ± 1
COC(Cl)(/C=N/P)OC -> C=O.CO/C(Cl)=C\NP | 57 ± 1 | 18 ± 1
COC(Cl)(/C=N/P)OC -> CO.COC(Cl)=C=NP | 81 ± 1 | 38 ± 1
NC1=C2COC2=CC1 -> NC1C=CC2=C1CO2 | 37 ± 1 | 12 ± 1
NC1=C2COC2=CC1 -> NC1=CCC2=C1CO2 | 39 ± 1 | 5 ± 1
C/C(=C\PO)C(C)(C)C=S -> CC1(C)[C@H](S)[C@@]1(C)/C=P/O | 34 ± 1 | 2 ± 1
C/C(=C\PO)C(C)(C)C=S -> C=C1[C@H](PO)[C@H](S)C1(C)C | 42 ± 1 | 2 ± 1
C/C(=C\PO)C(C)(C)C=S -> CC(C)(C=S)C1(C)CP1O | 49 ± 1 | -4 ± 1
C/C(=C\PO)C(C)(C)C=S -> C=C1C(PO)SCC1(C)C | 56 ± 2 | -21 ± 1
C/C(=C\PO)C(C)(C)C=S -> C=C(C=P)C(C)(C)C=S.O | 57 ± 1 | 30 ± 1
CCC(=N)NN -> CC/C(N)=N\N | 45 ± 1 | 0 ± 1
CCC(=N)NN -> C/C=C(/N)NN | 67 ± 1 | 12 ± 1
CCC(=N)NN -> CC.N=C=NN | 96 ± 1 | 29 ± 1
CCC(=N)NN -> CC.N#CNN | 108 ± 1 | 23 ± 1